Computed reactions, easiest found (gas phase, electronic energies; reactants and products apart; closed-shell steps only)

# C=C1SCC1(N)Cl
- C=C1SCC1=N.Cl: Ea = 26.5 ± 0.5 kcal/mol   ΔE = 13.0 ± 0.5 kcal/mol  (loss of hydrogen chloride)
- CC1(Cl)SCC1=N: Ea = 64.4 ± 0.5 kcal/mol   ΔE = -3.1 ± 0.5 kcal/mol
- C=C1S[CH-]C1([NH3+])Cl: Ea = 72.4 ± 0.5 kcal/mol   ΔE = 70.4 ± 0.5 kcal/mol  ([1,3] hydrogen shift)
- C=C(N)Cl.C=C=S: Ea = 75.3 ± 2.1 kcal/mol   ΔE = 28.2 ± 0.5 kcal/mol  (retro-[2+2] cycloaddition)

---

# CC1=CNSC1.NCCCCP
- C[C@@H]1CSN[C@H]1NCCCCP: Ea = 60.1 ± 0.8 kcal/mol   ΔE = -20.8 ± 0.8 kcal/mol  (addition)

---

# CCCPOC.O=CC1=NCC1
- CCCP(OC)N1CCC1C=O: Ea = 39.3 ± 0.8 kcal/mol   ΔE = -34.8 ± 0.8 kcal/mol  (addition)

---

# C=C(N)C1=NNC[SiH2]1
- C=C(N)C1=N[NH2+]C[SiH-]1: Ea = 55.8 ± 0.6 kcal/mol   ΔE = 40.5 ± 0.6 kcal/mol  (hydrogen shift)
- CC(=N)C1=NNC[SiH2]1: Ea = 66.5 ± 0.6 kcal/mol   ΔE = -4.0 ± 0.6 kcal/mol  ([1,3] hydrogen shift)
- C1NN/C(=C2/CN2)[SiH2]1: Ea = 75.9 ± 0.6 kcal/mol   ΔE = 45.9 ± 0.6 kcal/mol
- C=C([NH-])C1N=[NH+]C[SiH2]1: Ea = 82.8 ± 0.6 kcal/mol   ΔE = 55.2 ± 2.1 kcal/mol  ([1,3] hydrogen shift)